Isomers by computed energy, kcal/mol (gas phase, no zero-point energy; best shapes found; ±0.7 kcal/mol)

CC(O)=C=CCC(F)(F)F  0.0
CC#CC(O)CC(F)(F)F  3.3
C/C=C1/OC1CC(F)(F)F  9.0

C=C(C(=O)Cl)C(F)=C=O  0.0
C=C=C(F)C(=O)C(=O)Cl  11.4
C#C/C(F)=C(\O)C(=O)Cl  16.4